Calculated barriers (gas phase, electronic energies; relative to separate molecules; closed-shell steps only; from a machine-learned potential, ±0.6 kcal/mol)

{
 "reactant": "CS(=O)(=O)C1C=CCC1.Cl",
 "reactions_kcal_mol": [
  {
   "product": "CS(=O)(=O)[C@H]1CC[C@H](Cl)C1",
   "barrier": 35.4,
   "type": "addition"
  },
  {
   "product": "CS(=O)(=O)[C@H]1CCC[C@@H]1Cl",
   "barrier": 38.8,
   "type": "addition"
  }
 ]
}
{
 "reactant": "O=CC1C=CCC1.S",
 "reactions_kcal_mol": [
  {
   "product": "O[C@H](S)[C@@H]1C=CCC1",
   "barrier": 35.0,
   "type": "addition"
  },
  {
   "product": "O[C@H](S)[C@H]1C=CCC1",
   "barrier": 36.6,
   "type": "addition"
  },
  {
   "product": "O=C[C@H]1CC[C@H](S)C1",
   "barrier": 45.0,
   "type": "addition"
  },
  {
   "product": "O=C[C@H]1CCC[C@H]1S",
   "barrier": 45.7,
   "type": "addition"
  },
  {
   "product": "O=C[C@H]1CC[C@@H](S)C1",
   "barrier": 46.9,
   "type": "addition"
  },
  {
   "product": "O=C[C@H]1CCC[C@@H]1S",
   "barrier": 47.5,
   "type": "addition"
  },
  {
   "product": "C1=CCCC1.O=CS",
   "barrier": 63.6
  }
 ]
}
{
 "reactant": "C/C=C\\CC(N)NO",
 "reactions_kcal_mol": [
  {
   "product": "C=CCC.N=CNO",
   "barrier": 53.4
  },
  {
   "product": "C=CCC.N/C=N\\O",
   "barrier": 53.9
  },
  {
   "product": "C/C=C\\C/C=N/O.N",
   "barrier": 57.3,
   "type": "loss of ammonia"
  },
  {
   "product": "C/C=C\\CC=N.NO",
   "barrier": 61.1
  },
  {
   "product": "C/C=C\\CC(N)[NH2+][O-]",
   "barrier": 61.2
  },
  {
   "product": "C/C=C\\CC(=N)N.O",
   "barrier": 64.8,
   "type": "loss of water"
  },
  {
   "product": "C/C=C\\C=C/NO.N",
   "barrier": 68.7,
   "type": "loss of ammonia"
  }
 ]
}
{
 "reactant": "CC/C(C)=C\\CSC",
 "reactions_kcal_mol": [
  {
   "product": "C=CC(C)CC.C=S",
   "barrier": 45.5
  }
 ]
}
{
 "reactant": "CC#C[C@]1(N)C[C@]1(C)N",
 "reactions_kcal_mol": [
  {
   "product": "CC=C=C(N)CC(C)=N",
   "barrier": 32.0
  },
  {
   "product": "CC#C[C@]1(N)[CH-][C@]1(C)[NH3+]",
   "barrier": 72.9,
   "type": "[1,3] hydrogen shift"
  },
  {
   "product": "C/C=C1/N[C@]12C[C@]2(C)N",
   "barrier": 96.8
  }
 ]
}
{
 "reactant": "Br.NCC1C=CCC1",
 "reactions_kcal_mol": [
  {
   "product": "NC[C@H]1CC[C@H](Br)C1",
   "barrier": 29.5,
   "type": "addition"
  },
  {
   "product": "NC[C@H]1CCC[C@@H]1Br",
   "barrier": 29.9,
   "type": "addition"
  },
  {
   "product": "NCCCC/C=C\\Br",
   "barrier": 70.7
  }
 ]
}